Calculated reactions, lowest barriers found (gas phase, electronic energies; closed-shell steps only)

reactant: C[C@H]1SB(N)CC[C@@H]1CN
product: C=CC(CN)CCB(N)S
barrier: 3.11 ± 0.03 eV
reaction energy: 0.85 ± 0.03 eV

reactant: C[C@H]1SB(N)CC[C@@H]1CN
product: C/C=C(\CN)CCB(N)S
barrier: 3.21 ± 0.09 eV
reaction energy: 0.81 ± 0.03 eV